Isomers by computed energy, kcal/mol (gas phase, no zero-point energy; best shapes found; ±0.6 kcal/mol)

| isomer | energy |
|---|---|
| C=C1C=C(N)C1(C)N | 0.0 |
| C=C(C=C=N)C(C)N | 4.4 |
| C=C=C/C(N)=C(\C)N | 6.0 |
| C=C=C/C(N)=C(/C)N | 9.3 |
| C=C1C[C@@]2(N)N[C@@]12C | 16.8 |
| C=C1C=C([NH-])C1(C)[NH3+] | 35.3 |

| isomer | energy |
|---|---|
| CCC(C)/N=C(/C)Br | 0.0 |
| C/C=N/C(Br)CCC | 5.6 |
| C/C=N/C(CC)CBr | 6.4 |
| C=CNC(CC)CBr | 13.7 |

| isomer | energy |
|---|---|
| CC#CC(C)OS(C)(=O)=O | 0.0 |
| CC=C=C(C)OS(C)(=O)=O | 3.9 |
| C=S(=O)(O)OC(C)C#CC | 48.2 |
| CC#CC1(C)OS1(C)(=O)O | 55.9 |

| isomer | energy |
|---|---|
| O=C=C1C(=O)C(O)=C1Cl | 0.0 |
| O=C=C=C(Cl)C(O)=C=O | 10.2 |
| O=c1oc#cc(Cl)c1O | 42.7 |

| isomer | energy |
|---|---|
| N/C=C\c1ccc(C(F)(F)F)cc1 | 0.0 |
| N/C=C/c1ccc(C(F)(F)F)cc1 | 0.4 |
| N=CCc1ccc(C(F)(F)F)cc1 | 2.5 |
| C/N=C/c1ccc(C(F)(F)F)cc1 | 4.1 |
| C=NCc1ccc(C(F)(F)F)cc1 | 11.1 |
| FC(F)(F)c1ccc(C2CN2)cc1 | 17.6 |
| N=C/C=C1/C=CC(C(F)(F)F)=CC1 | 27.5 |
| C=[NH+][CH-]c1ccc(C(F)(F)F)cc1 | 33.4 |
| FC(F)(F)c1ccc([C-]2C[NH2+]2)cc1 | 64.8 |
| FC(F)(F)C12C=CC(=CCN1)C=C2 | 75.2 |

| isomer | energy |
|---|---|
| CC/N=C\C=N/N | 0.0 |
| C=N/C=C\N(C)N | 10.7 |
| CN(N)C1C=NC1 | 20.8 |
| C=NC/C=[N+](/C)[NH-] | 24.5 |